Calculated start, saddle point and product (gas phase, no zero-point energy; ±0.6 kcal/mol)

C#CC1=C(N)O[C@@H](C)[C@H](S)C1 → C=C=C1C[C@@H](S)[C@H](C)OC1=N ([1,5] hydrogen shift)

Start (Å)
C -0.95 3.22 2.19
C -0.68 2.23 1.53
C -0.36 1.08 0.77
C -1.02 0.86 -0.39
N -2.04 1.64 -0.89
O -0.79 -0.20 -1.20
C -0.04 -1.28 -0.64
C 0.28 -2.20 -1.80
C 1.19 -0.72 0.07
S 2.22 -2.11 0.63
C 0.73 0.15 1.23
H -1.17 4.07 2.77
H -2.15 1.57 -1.89
H -2.05 2.58 -0.53
H -0.67 -1.79 0.10
H 0.76 -3.11 -1.45
H -0.64 -2.47 -2.31
H 0.94 -1.70 -2.50
H 1.75 -0.13 -0.65
H 2.86 -1.43 1.59
H 0.39 -0.48 2.05
H 1.57 0.74 1.61

Saddle point (Å), 43.1 kcal/mol above the start
C -1.14 3.28 1.30
C -0.61 2.15 1.58
C -0.38 0.94 1.02
C -1.07 0.86 -0.25
N -1.79 1.85 -0.69
O -0.82 -0.17 -1.08
C -0.07 -1.29 -0.58
C 0.18 -2.17 -1.78
C 1.19 -0.76 0.10
S 2.28 -2.15 0.51
C 0.77 0.02 1.34
H -1.87 3.90 1.82
H -2.00 1.76 -1.68
H -1.32 2.99 0.05
H -0.68 -1.81 0.17
H 0.66 -3.10 -1.47
H -0.76 -2.41 -2.26
H 0.83 -1.66 -2.49
H 1.70 -0.11 -0.61
H 2.96 -1.51 1.46
H 0.48 -0.69 2.11
H 1.61 0.60 1.73

Product (Å), 1.1 kcal/mol from the start
C -0.55 3.53 1.62
C -0.50 2.34 1.11
C -0.42 1.12 0.62
C -1.32 0.72 -0.49
N -2.34 1.40 -0.80
O -0.95 -0.37 -1.23
C -0.11 -1.39 -0.66
C 0.23 -2.31 -1.81
C 1.09 -0.75 0.01
S 2.18 -2.07 0.62
C 0.59 0.13 1.14
H -1.20 3.75 2.47
H -2.80 0.97 -1.61
H 0.03 4.34 1.21
H -0.69 -1.93 0.10
H 0.78 -3.18 -1.46
H -0.69 -2.66 -2.28
H 0.82 -1.79 -2.55
H 1.63 -0.15 -0.73
H 2.83 -1.31 1.51
H 0.13 -0.52 1.89
H 1.41 0.66 1.63

Bond lengths, start to saddle to product (Å; atoms in order): N5–H14 1.01, 1.44, 4.28; C1–H14 3.00, 1.30, 1.08


CCC#COC(=O)O → C#COC(=O)O.C=C (loss of ethylene)

Start (Å)
C 1.26 1.93 1.00
C 1.85 0.70 0.31
C 0.82 -0.30 0.01
C -0.06 -1.08 -0.22
O -0.97 -2.01 -0.47
C -2.21 -1.55 -0.79
O -2.54 -0.41 -0.84
O -2.96 -2.62 -1.02
H 0.78 1.65 1.94
H 2.04 2.66 1.21
H 0.50 2.40 0.37
H 2.34 1.00 -0.61
H 2.61 0.25 0.94
H -3.84 -2.29 -1.24

Saddle point (Å), 109.2 kcal/mol above the start
C 1.16 1.98 0.52
C 2.07 1.24 -0.23
C 1.23 -0.88 -0.02
C 0.12 -1.40 0.03
O -1.01 -2.10 0.13
C -2.15 -1.43 -0.13
O -2.24 -0.27 -0.39
O -3.15 -2.31 -0.05
H 0.94 0.68 0.47
H 1.37 2.22 1.55
H 0.30 2.43 0.03
H 1.95 1.11 -1.29
H 3.00 0.90 0.21
H -3.95 -1.82 -0.24

Product (Å), 28.4 kcal/mol from the start
C 2.03 2.34 0.36
C 3.01 1.89 -0.43
C 0.32 -0.88 0.28
C -0.68 -1.55 0.27
O -1.74 -2.34 0.28
C -2.93 -1.74 0.00
O -3.09 -0.59 -0.24
O -3.85 -2.70 0.06
H 1.18 -0.27 0.28
H 2.19 2.53 1.41
H 1.04 2.52 -0.03
H 2.85 1.70 -1.48
H 4.00 1.71 -0.04
H -4.69 -2.28 -0.13

Bond lengths, start to saddle to product (Å; atoms in order): C1–H9 1.09, 1.32, 2.74; C2–C3 1.46, 2.29, 3.93; C3–H9 2.75, 1.66, 1.06